Retro-[2+2] cycloaddition, calculated barrier and reaction energy (electronic energies, gas phase; products apart, ions in contact; closed-shell steps only; from a machine-learned potential)

barrier, reaction energy in kJ/mol
C1OO[SiH3-]1 → C=O.[O-][SiH3]: 16 ± 1, -314 ± 1
C[C@@H]1C(=C=C=O)O[C@@H]1N → CC=C=C=C=O.NC=O: 185 ± 3, 56 ± 3
CSO[C@@]1(C#N)C(=O)C[C@@H]1C → C/C=C(\C#N)OSC.C=C=O: 207 ± 3, 84 ± 3
[O+]#C[B-]1=CCC1 → C#[B-]C#[O+].C=C: 281 ± 9, 174 ± 2
CC1CN=C1CS → C=CC.N#CCS: 287 ± 9, 11 ± 2
N=C(Cl)N1CCC1(F)Cl → C=C(F)Cl.C=NC(=N)Cl: 310 ± 9, 127 ± 3